Computed reactions, easiest found (gas phase, no zero-point energy; reactants and products apart; from a machine-learned potential)

reaction, reaction energy, barrier (kJ/mol)
O=C=CCC1CC1 -> O=C1CC[C@H]2C[C@@H]12 | -104 ± 1 | 201 ± 1
O=C=CCC1CC1 -> O=C1C[C@@H]2C[C@H]1C2 | -76 ± 1 | 269 ± 1
O=C=CCC1CC1 -> OC1=CC[C@H]2C[C@@H]12 | -43 ± 1 | 295 ± 1
O=C=CCC1CC1 -> C/C=C/CC=C=O | -31 ± 1 | 308 ± 8
O=C=CCC1CC1 -> O=C1CCC12CC2 | -19 ± 1 | 328 ± 1
O=C=CCC1CC1 -> C#CO.C=C1CC1 | 279 ± 1 | 349 ± 1
O=C=CCc1ccccc1.O=CO -> O=COC(=O)CCc1ccccc1 | -110 ± 2 | 57 ± 2
O=C=CCc1ccccc1.O=CO -> O=C(/C=C/c1ccccc1)C(O)O | -43 ± 2 | 201 ± 2
C=C=C1CC=NC1(O)O -> CC#CC/C=N\C(=O)O | -29 ± 3 | 163 ± 3
C=C=C1CC=NC1(O)O -> C=C=C1CC=NC1=O.O | 13 ± 3 | 183 ± 3
C=C=C1CC=NC1(O)O -> C=C=C(CC=N)C(=O)O | -34 ± 3 | 192 ± 3
C=C=C1CC=NC1(O)O -> C=C=CC/C=N\C(=O)O | -20 ± 3 | 259 ± 3
C=C=C1CC=NC1(O)O -> C#CC1=C(O)N=CC1.O | 52 ± 3 | 283 ± 3
C=C=C1CC=NC1(O)O -> C=C=C1CC1N=C(O)O | 99 ± 3 | 285 ± 9